Calculated reaction path (gas phase, no zero-point energy; from a machine-learned potential, ±0.6 kcal/mol)

CCCC(=S)CON → CCCC1(S)CON1

19
reactant, positions in Å
C -1.9 -1.1 1.4
C -0.8 -0.1 1.2
C -0.8 0.4 -0.2
C 0.3 1.4 -0.5
S 0.4 2.8 0.2
C 1.4 1.0 -1.5
O 1.6 -0.4 -1.6
N 2.2 -0.8 -0.4
H -1.8 -2.0 0.8
H -2.0 -1.4 2.5
H -2.9 -0.7 1.2
H 0.1 -0.5 1.5
H -1.0 0.8 1.9
H -0.7 -0.5 -0.9
H -1.7 0.9 -0.5
H 2.3 1.6 -1.3
H 1.0 1.3 -2.5
H 1.7 -1.7 -0.2
H 3.1 -1.0 -0.6

19
transition state, 36.8 kcal/mol above the reactant
C -2.2 -1.0 1.3
C -0.8 -0.4 1.2
C -0.6 0.1 -0.2
C 0.8 0.7 -0.4
S 1.4 2.0 0.7
C 1.2 0.9 -1.9
O 2.3 -0.1 -1.7
N 2.0 -0.2 -0.3
H -2.3 -1.9 0.7
H -2.3 -1.3 2.4
H -3.0 -0.3 1.1
H -0.0 -1.1 1.5
H -0.7 0.5 1.9
H -0.7 -0.7 -0.9
H -1.3 0.9 -0.5
H 1.6 1.8 -2.2
H 0.5 0.5 -2.7
H 1.9 -1.2 -0.0
H 2.5 0.8 0.4

19
product, +7.2 kcal/mol relative to the reactant
C -2.2 -1.1 1.3
C -0.8 -0.5 1.2
C -0.5 0.1 -0.2
C 0.9 0.6 -0.4
S 1.2 2.0 0.7
C 1.3 0.8 -1.8
O 2.0 -0.5 -1.8
N 2.0 -0.4 -0.3
H -2.3 -1.9 0.6
H -2.4 -1.5 2.3
H -2.9 -0.3 1.0
H -0.0 -1.2 1.5
H -0.7 0.3 1.9
H -0.6 -0.7 -0.9
H -1.2 0.8 -0.5
H 2.0 1.6 -2.0
H 0.5 0.8 -2.6
H 1.6 -1.3 0.0
H 2.4 2.3 0.4

Bond lengths, start to saddle to product (Å; atoms in order): N8-H19 1.02, 1.29, 2.77; C4-N8 2.87, 1.53, 1.49; S5-H19 4.83, 1.69, 1.34